Easiest reactions found, calculated (gas phase, no zero-point energy; products apart; machine-learned potential, ±2 kJ/mol)

reaction, reaction energy, barrier (kJ/mol)
C=CC(=C)CC#N>>N#CCC1=CCC1,+41,197
C=CC(=C)CC#N>>C=C=CCN=C=C,+194,283
C=CC(=C)CC#N>>C#CC=C.C=C=N,+271,366
C=CC(=C)CC#N>>C=C1C=CC(=N)C1,-22,402
C=CC(=C)CC#N>>C=CC1=CN[C]C1,+149,407